Easiest reactions found, calculated (gas phase, electronic energies; products apart; closed-shell steps only; from a machine-learned potential, ±0.5 kcal/mol)

reaction, barrier, reaction energy (kcal/mol)
C/C(Cl)=C(/C)CN>>C=C(C)C(=C)Cl.N,55.7,12.7
C/C(Cl)=C(/C)CN>>C=C=C(C)CN.Cl,65.7,30.9
C/C(Cl)=C(/C)CN>>C[C@@H](Cl)[C@@]1(C)CN1,78.5,8.1
C/C(Cl)=C(/C)CN>>C=N.CC#CC.Cl,79.9,50.4